Addition, calculated barrier and reaction energy (gas phase, electronic energies; relative to separate molecules; closed-shell steps only; machine-learned potential)

barrier, reaction energy in kcal/mol
C=C=COC.C=CC(=C)OC>>C#C[C@H](OC)[C@@H](C)C(=C)OC  35 ± 1  -22 ± 1
C=C=CCC(=O)O.Nc1ccccc1>>C=C[C@H](CC(=O)O)[C@H]1C=CC=CC1=N  44 ± 1  -8 ± 1
C=C=CB(O)O.[SiH4]>>OB(O)/C=C\C[SiH3]  44 ± 2  -38 ± 1
CC(=O)CPBr.OC1(P)CCS1>>C[C@H](CPBr)OP[C@]1(O)CCS1  45 ± 1  -20 ± 1
C=C=C[Si](C)(C)C.S>>C=CC(S)[Si](C)(C)C  47 ± 2  -28 ± 1
CCB(N)OC.[C-]#[N+]C=S>>CCB(N/C=N\C=S)OC  57 ± 1  -30 ± 1